Computed reactions and their energies (gas phase, no zero-point energy; relative to separate molecules; products apart, ions in contact; closed-shell steps only)

{"reactant": "CCCOC=O.ON=C=S", "reactions_kcal_mol": [{"product": "CCCO/C(=N/O)SC=O", "reaction_energy": -9.7, "error": 0.7}, {"product": "CCCOC(O)C(=S)N=O", "reaction_energy": 18.6, "error": 2.1, "type": "addition"}, {"product": "CCCOC(O)OSC#N", "reaction_energy": -27.9, "error": 0.7}, {"product": "O=COCCC/C(S)=N/O", "reaction_energy": -27.5, "error": 0.7, "type": "addition"}, {"product": "CCCOCOC(=S)N=O", "reaction_energy": 18.5, "error": 0.7, "type": "addition"}]}

* * *

{"reactant": "N[C@@]12CO[C@@H](CN1)O2", "reactions_kcal_mol": [{"product": "NC1(NCC=O)CO1", "reaction_energy": 21.8, "error": 0.6}, {"product": "NC1=COC(O)CN1", "reaction_energy": 2.7, "error": 0.6}, {"product": "NC1=NCC(O)OC1", "reaction_energy": -6.5, "error": 0.6}, {"product": "N/C(CO)=N\\CC=O", "reaction_energy": -0.8, "error": 0.6}, {"product": "N=C1COC(O)CN1", "reaction_energy": -3.9, "error": 0.6}, {"product": "N=C1COC(CN)O1", "reaction_energy": -0.7, "error": 0.6}, {"product": "NCC1OC=C(N)O1", "reaction_energy": 14.2, "error": 0.6}, {"product": "COC1CNC(=N)O1", "reaction_energy": -4.4, "error": 0.6}, {"product": "N[C@]12CO[C@H](CO1)N2", "reaction_energy": 2.5, "error": 0.6}]}

* * *

{"reactant": "COC([O-])(CCN)COC(F)(F)F", "reactions_kcal_mol": [{"product": "COC(O)([CH-]CN)COC(F)(F)F", "reaction_energy": 34.5, "error": 0.9, "type": "[1,3] hydrogen shift"}]}

* * *

{"reactant": "C=CC1CC12CC2", "reactions_kcal_mol": [{"product": "C/C=C\\CC1=CC1", "reaction_energy": 11.6, "error": 0.3}, {"product": "C/C=C/CC1=CC1", "reaction_energy": 10.7, "error": 0.3}, {"product": "C/C=C\\C=C1CC1", "reaction_energy": -7.1, "error": 0.3}, {"product": "C=CC1C/C1=C/C", "reaction_energy": -4.7, "error": 0.3}, {"product": "C=CC1=C(CC)C1", "reaction_energy": 3.7, "error": 0.3}]}

* * *

{"reactant": "N[C@@H]1[C@H](N)[C@H]1C=S", "reactions_kcal_mol": [{"product": "NC(C=[NH2+])/C=C/[S-]", "reaction_energy": 26.8, "error": 0.6, "type": "ring opening"}, {"product": "N=CC(N)/C=C/S", "reaction_energy": -6.6, "error": 0.5}, {"product": "N[C@@H]1/C(=C/S)[C@@H]1N", "reaction_energy": 14.7, "error": 0.5, "type": "[1,3] hydrogen shift"}]}

* * *

{"reactant": "CCC(=O)CCCO", "reactions_kcal_mol": [{"product": "CCC1(O)CCCO1", "reaction_energy": -3.7, "error": 0.3}, {"product": "C/C=C(/O)CCCO", "reaction_energy": 12.6, "error": 0.3, "type": "[1,3] hydrogen shift"}, {"product": "C=CCC(=O)CC.O", "reaction_energy": 14.2, "error": 0.3, "type": "loss of water"}, {"product": "CC/C(O)=C/CCO", "reaction_energy": 9.1, "error": 0.3, "type": "[1,3] hydrogen shift"}, {"product": "C/C=C(\\O)CCCO", "reaction_energy": 10.3, "error": 0.3, "type": "[1,3] hydrogen shift"}, {"product": "C=O.CCC(=O)CC", "reaction_energy": 19.7, "error": 0.3, "type": "loss of formaldehyde"}]}

* * *

{"reactant": "CC1C=CN=CO1", "reactions_kcal_mol": [{"product": "C/C=C\\C=N/C=O", "reaction_energy": 5.6, "error": 0.5, "type": "ring opening"}, {"product": "CC1=CC=NCO1", "reaction_energy": -0.3, "error": 0.5, "type": "[1,5] hydrogen shift"}, {"product": "CC1N=CC=CO1", "reaction_energy": 1.2, "error": 0.5, "type": "[1,5] shift of a group"}, {"product": "C1=NCO[C@@H]2C[C@H]12", "reaction_energy": 20.8, "error": 0.5}]}

* * *

{"reactant": "COC(C)([O-])CS", "reactions_kcal_mol": [{"product": "CC(=O)C[S-].CO", "reaction_energy": -18.9, "error": 0.5, "type": "loss of methanol"}, {"product": "COC1(C)CO1.[SH-]", "reaction_energy": 16.8, "error": 0.5}, {"product": "COC(C)(O)[CH-]S", "reaction_energy": 23.7, "error": 0.5, "type": "[1,3] hydrogen shift"}]}